Loss of acetylene, calculated reaction energy and barrier (electronic energies, gas phase; products apart; closed-shell steps only; from a machine-learned potential, ±0.6 kcal/mol)

(reaction energy, barrier; kcal/mol)
C=CC(C)(C=C)C(C)=O → C#C.C=C/C(C)=C(/C)O: 43.8, 67.9
C=CC(Cl)C#CC#N → C#C.N#CC=C=CCl: 39.8, 71.1
C=CC(C#CC)CBr → C#C.CC=C=CCBr: 39.3, 71.4
C#CC(C)(N)CC#CF → C#C.CC(=N)CC#CF: 20.5, 72.6